Easiest reactions found, calculated (electronic energies, gas phase; reactants and products apart; closed-shell steps only)

C/C(Cl)=C1/CSCO1

| product | reaction energy (kJ/mol) | barrier (kJ/mol) | kind |
|---|---|---|---|
| C=C1OCSC1(C)Cl | 1 ± 2 | 248 ± 9 | [1,3] shift of a group |
| C=C(OC=S)C(C)Cl | 37 ± 2 | 282 ± 9 |  |
| C=C(Cl)C(=C)OCS | 75 ± 2 | 289 ± 9 |  |
| C=C=C1CSCO1.Cl | 151 ± 2 | 313 ± 2 | loss of hydrogen chloride |
| CC1=C(Cl)CSCO1 | -11 ± 2 | 381 ± 2 |  |


CC=C=C/C(=C\C)CNC

| product | reaction energy (kJ/mol) | barrier (kJ/mol) | kind |
|---|---|---|---|
| C=C/C(=C\C=C\C)CNC | -56 ± 3 | 130 ± 3 | [1,5] hydrogen shift |


CON(CCl)C(C)Cl

| product | reaction energy (kJ/mol) | barrier (kJ/mol) | kind |
|---|---|---|---|
| COC(C)N(Cl)CCl | -28 ± 2 | 251 ± 2 |  |
| CC(Cl)/N=C/Cl.CO | -79 ± 2 | 257 ± 2 | loss of methanol |
| C/C(Cl)=N\CCl.CO | -70 ± 2 | 268 ± 2 | loss of methanol |


CCCC1ON1C

| product | reaction energy (kJ/mol) | barrier (kJ/mol) | kind |
|---|---|---|---|
| C=NC(O)CCC | -168 ± 2 | 202 ± 2 |  |
| CC/C=C/N(C)O | -13 ± 2 | 281 ± 2 |  |


C=C(O)C(=C)O.OC1C=C1CBr

| product | reaction energy (kJ/mol) | barrier (kJ/mol) | kind |
|---|---|---|---|
| OC1=C(O)C[C@@]2(CBr)[C@H](O)[C@H]2C1 | -274 ± 4 | 59 ± 4 | [4+2] cycloaddition |
| C=C(O)[C@@](C)(O)[C@H]1/C(=C\Br)[C@@H]1O | -130 ± 4 | 146 ± 4 | addition |


CNC(N)(N)N

| product | reaction energy (kJ/mol) | barrier (kJ/mol) | kind |
|---|---|---|---|
| CNC(=N)N.N | 8 ± 2 | 215 ± 2 | loss of ammonia |
| CN.N=C(N)N | 26 ± 2 | 223 ± 2 | loss of methylamine |
| CN=C(N)N.N | 10 ± 2 | 250 ± 2 | loss of ammonia |


C/C=C(\S)S/C=C(\C)SCF

| product | reaction energy (kJ/mol) | barrier (kJ/mol) | kind |
|---|---|---|---|
| C[C@@H]1C(=S)S[C@@H]1[C@@H](C)SCF | -60 ± 3 | 180 ± 3 |  |
| C/C=C1\S[S+]1[CH-]C(C)SCF | 109 ± 3 | 187 ± 9 |  |
| CC(C=S)SCF.CC=C=S | 115 ± 3 | 187 ± 3 |  |
| C[C@@H]1C(=S)SC[C@]1(C)SCF | -114 ± 3 | 192 ± 9 |  |
| CC#CS.CC(C=S)SCF | 163 ± 3 | 270 ± 3 |  |


[BH3-]C(C#[O+])C(=O)O

| product | reaction energy (kJ/mol) | barrier (kJ/mol) | kind |
|---|---|---|---|
| BC(C=O)C(=O)O | -71 ± 2 | 30 ± 2 | [1,3] hydrogen shift |
| BC(=C=O)C(=O)O.[H][H] | -21 ± 2 | 81 ± 2 | loss of hydrogen |
| BC=C=O.O=C=O.[H][H] | -39 ± 2 | 98 ± 2 |  |